Computed reactions, easiest found (gas phase, no zero-point energy; reactants and products apart; closed-shell steps only; machine-learned potential, ±3 kJ/mol)

Reactions of C=C(C)[C@]1(Cl)OC[C@H](F)O1

| product | barrier (kJ/mol) | reaction energy (kJ/mol) | kind |
|---|---|---|---|
| C=C(C)C(=O)OCC(F)Cl | 236 | -35 |  |
| C/C(CF)=C(\Cl)OCC=O | 270 | +81 |  |
| C=C(C)C1(Cl)OC=CO1.F | 272 | +84 | loss of hydrogen fluoride |
| C[C@@]12C[C@@H](F)CO[C@]1(Cl)O2 | 394 | +35 |  |

Reactions of C=C(C#CC)C=S

| product | barrier (kJ/mol) | reaction energy (kJ/mol) | kind |
|---|---|---|---|
| CC#CC1=CSC1 | 121 | -1 | ring closure (ring of 4) |
| CC1=C=C2CC2S1 | 208 | +186 |  |
| C=C=C=C(C)C=S | 292 | +21 | [1,5] hydrogen shift |

Reactions of CC(=O)[C@]1(O)C[C@H]2C[C@]21F

| product | barrier (kJ/mol) | reaction energy (kJ/mol) | kind |
|---|---|---|---|
| C=CC/C(F)=C(/O)C(C)=O | 203 | -47 |  |
| C=C(O)[C@]1(O)C[C@H]2C[C@]21F | 307 | +62 | [1,3] hydrogen shift |
| CC(=O)C(=O)[C@]1(F)C[C@@H]1C | 342 | -42 |  |
| CC(=O)C1=C[C@H]2C[C@@]12F.O | 386 | +135 | loss of water |

Reactions of CC[Si]1(C)NC(=O)CC1=O

| product | barrier (kJ/mol) | reaction energy (kJ/mol) | kind |
|---|---|---|---|
| CC[Si]1(C)N=C(O)CC1=O | 194 | +54 | [1,3] hydrogen shift |
| CC[SiH](C)NC(=O)C=C=O | 264 | +65 |  |
| C=C.C[SiH]1NC(=O)CC1=O | 276 | +150 | loss of ethylene |
| CC[Si]1(C)OC(=N)CC1=O | 278 | +30 | [1,3] shift of a group |
| CC[Si]1(C)NC(=O)C=C1O | 279 | +1 | [1,3] hydrogen shift |
| CC[Si]1(C)[NH2+]C(=O)C=C1[O-] | 299 | +113 | hydrogen shift |
| C[Si@]12CC[C@](O)(CC1=O)N2 | 388 | +89 |  |

Reactions of CNC1CP1.O=Cc1ccon1

| product | barrier (kJ/mol) | reaction energy (kJ/mol) | kind |
|---|---|---|---|
| CNC1CP1OCc1ccon1 | 203 | -95 | addition |
| CN[C@H]1CP1[C@@H]1CC(C=O)=NO1 | 225 | -27 | addition |

Reactions of CO[C@](C)(N)[C@](N)(O)F

| product | barrier (kJ/mol) | reaction energy (kJ/mol) | kind |
|---|---|---|---|
| COC(C)(N)C(N)=O.F | 107 | -1 | loss of hydrogen fluoride |
| COC(C)(N)C(=N)O.F | 166 | +80 | loss of hydrogen fluoride |
| COC(C)(N)C(=O)F.N | 181 | +46 | loss of ammonia |
| CC(=N)C(N)(O)F.CO | 246 | +76 | loss of methanol |
| COC(C)(N)C(=N)F.O | 297 | +84 | loss of water |